[1,3] shift of a group: 9 computed examples (gas phase, no zero-point energy; closed-shell steps only)

barrier in kcal/mol
O=C1CC1CBr>>BrC/C=C1/CO1  40.1 ± 2.1
O=C1C=CSCO1>>O=C1OCC1C=S  75.5 ± 0.6
C=C=C=C(F)B(N)N>>C=C(F)C#CB(N)N  58.0 ± 0.6
C=N[C@@H]1OB1[C@@H](C)CN>>CC(CN)B1CN=CO1  50.2 ± 0.7
C=CN1OC1(C)O>>CC1(O)N=CCO1  28.9 ± 2.1
OC1(Cl)CCC=N1>>OC1=NC(Cl)CC1  31.2 ± 0.5
C=C1OC1/C(F)=C\Cl>>C=C1OC=C(F)C1Cl  66.0 ± 0.6
O=c1[nH]cc(O)o1>>O=C(O)C1NC1=O  46.9 ± 0.5
C=C=COC(C)=S>>C=C=CSC(C)=O  40.9 ± 0.5